Calculated relative energies of isomers, kcal/mol (electronic energies, gas phase; best shapes found; ±0.5 kcal/mol)

| isomer | energy |
|---|---|
| O=C1[SiH2]CC=C1S | 0.0 |
| O=C1[SiH2]CCC1=S | 11.2 |
| OC1=[SiH]CCC1=S | 15.5 |